Calculated relative energies of isomers, kJ/mol (gas phase, electronic energies; best shapes found; from a machine-learned potential, ±2 kJ/mol)

| isomer | energy |
|---|---|
| CN[C@H]1[SiH2][C@H]1/C=C(/N)F | 0 |
| CNC([SiH3])C=C=C(N)F | 36 |
| CN/C([SiH3])=C/[C-]=C(\[NH3+])F | 222 |

| isomer | energy |
|---|---|
| CC(O)CN(C)C=O | 0 |
| CNCC(C)OC=O | 28 |
| C[C@H]1CN(C)[C@H](O)O1 | 37 |

| isomer | energy |
|---|---|
| FC1=CCCS1 | 0 |
| C/C=C\C(F)=S | 22 |
| CC(F)C=C=S | 55 |
| C=C/C=C(/F)S | 60 |
| CC1C=C(F)S1 | 61 |
| C=C[C@H]1S[C@@H]1F | 61 |

| isomer | energy |
|---|---|
| CC1C[SiH2]CC(=O)C1 | 0 |
| C=C(CC(C)=O)[SiH2]C | 79 |
| CC(=O)CC1(C)C[SiH2]1 | 158 |
| C/C(O)=C/C1(C)C[SiH2]1 | 194 |
| C=C(O)CC1(C)C[SiH2]1 | 204 |